Computed reactions, easiest found (gas phase, electronic energies; products apart; closed-shell steps only; ±0.5 kcal/mol)

Reactant: C[Si@H]1SN[C@@H]2[C@@H]1COCN2F
Product: C[Si@H]1SN[C@H]2N=COC[C@@H]21.F
Reaction energy: -43 kcal/mol
Barrier: 46 kcal/mol

Reactant: C[Si@H]1SN[C@@H]2[C@@H]1COCN2F
Product: C[Si@H]1SNC2=NCOC[C@@H]21.F
Reaction energy: -44 kcal/mol
Barrier: 53 kcal/mol

Reactant: C[Si@H]1SN[C@@H]2[C@@H]1COCN2F
Product: C=C1[C@H](N(F)CO)NS[Si@@H]1C
Reaction energy: 8 kcal/mol
Barrier: 74 kcal/mol

* * *

Reactant: C[Si@H](N)[C@@]1(CN)CC1=N
Product: C=C(CC(=N)N)[SiH](C)N
Reaction energy: -30 kcal/mol
Barrier: 39 kcal/mol

Reactant: C[Si@H](N)[C@@]1(CN)CC1=N
Product: C[SiH](N)/C(=C/N)CC=N
Reaction energy: -25 kcal/mol
Barrier: 58 kcal/mol

Reactant: C[Si@H](N)[C@@]1(CN)CC1=N
Product: C[Si@H](N)[C@]1(C)CNC1=N
Reaction energy: -23 kcal/mol
Barrier: 68 kcal/mol

Reactant: C[Si@H](N)[C@@]1(CN)CC1=N
Product: C[Si@H](N)[C@@](C)(C#N)CN
Reaction energy: -37 kcal/mol
Barrier: 76 kcal/mol

Reactant: C[Si@H](N)[C@@]1(CN)CC1=N
Product: C[SiH]=N.N=C1CC1CN
Reaction energy: 56 kcal/mol
Barrier: 84 kcal/mol

* * *

Reactant: CC1=C(O)C2OC2=C1C
Product: CC1=C(C)C(O)=CC1=O
Reaction energy: -76 kcal/mol
Barrier: 3 kcal/mol

Reactant: CC1=C(O)C2OC2=C1C
Product: CC1=C(C)C2OC2=C1O
Reaction energy: 0 kcal/mol
Barrier: 48 kcal/mol

Reactant: CC1=C(O)C2OC2=C1C
Product: CC1=C(C)[C@H]2O[C@H]2C1=O
Reaction energy: -56 kcal/mol
Barrier: 68 kcal/mol

* * *

Reactant: C=NCC1N=C1C
Product: C=C1C2CNCN12
Reaction energy: -5 kcal/mol
Barrier: 42 kcal/mol

Reactant: C=NCC1N=C1C
Product: C=NCC1(C)C=N1
Reaction energy: 5 kcal/mol
Barrier: 42 kcal/mol

Reactant: C=NCC1N=C1C
Product: C=NCN1C=C1C
Reaction energy: 39 kcal/mol
Barrier: 53 kcal/mol

Reactant: C=NCC1N=C1C
Product: C=NC/C=N\[C]C
Reaction energy: 16 kcal/mol
Barrier: 54 kcal/mol

Reactant: C=NCC1N=C1C
Product: C=N/C=C\C(C)=N
Reaction energy: -24 kcal/mol
Barrier: 67 kcal/mol

Reactant: C=NCC1N=C1C
Product: C[C@H]1[C@@H]2C=NCN12
Reaction energy: -23 kcal/mol
Barrier: 71 kcal/mol

* * *

Reactant: CC/C=C(\Cl)CC
Product: CC=C=CCC.Cl
Reaction energy: 31 kcal/mol
Barrier: 66 kcal/mol

* * *

Reactant: COC(C)=C=CC(C)C
Product: C=O.CC#CCC(C)C
Reaction energy: 12 kcal/mol
Barrier: 51 kcal/mol

Reactant: COC(C)=C=CC(C)C
Product: C#CC(C)OC.C=CC
Reaction energy: 32 kcal/mol
Barrier: 63 kcal/mol

Reactant: COC(C)=C=CC(C)C
Product: CC(=O)/C(C)=C\C(C)C
Reaction energy: -34 kcal/mol
Barrier: 67 kcal/mol

Reactant: COC(C)=C=CC(C)C
Product: C=C=C=CC(C)C.CO
Reaction energy: 29 kcal/mol
Barrier: 81 kcal/mol

Reactant: COC(C)=C=CC(C)C
Product: C.COC#CC=C(C)C
Reaction energy: 27 kcal/mol
Barrier: 99 kcal/mol

* * *

Reactant: CC(F)C/C(CN)=N\O
Product: CC(F)C/C(CN)=[NH+]\[O-]
Reaction energy: 7 kcal/mol
Barrier: 56 kcal/mol

Reactant: CC(F)C/C(CN)=N\O
Product: C/C=C/C(CN)=N\O.F
Reaction energy: 13 kcal/mol
Barrier: 57 kcal/mol

Reactant: CC(F)C/C(CN)=N\O
Product: C=CC/C(CN)=N\O.F
Reaction energy: 17 kcal/mol
Barrier: 61 kcal/mol

Reactant: CC(F)C/C(CN)=N\O
Product: CC(C)F.NCC#[N+][O-]
Reaction energy: 33 kcal/mol
Barrier: 78 kcal/mol

Reactant: CC(F)C/C(CN)=N\O
Product: C=C(CN)N=O.CCF
Reaction energy: 41 kcal/mol
Barrier: 86 kcal/mol

* * *

Reactant: COC1=CC1(N)Cl
Product: CO[C]/C=C(\N)Cl
Reaction energy: 0 kcal/mol
Barrier: 28 kcal/mol